Ring closure (ring of 5): 7 computed examples (electronic energies, gas phase; closed-shell steps only; from a machine-learned potential)

(reaction energy, barrier; kJ/mol)
CC(=O)CC/C(O)=[O+]/CCN>>CC(=O)CCC1(O)[NH2+]CCO1  -35 ± 3  18 ± 3
CCSC(=N)C(=O)SC(=O)F>>CCSC1=[NH+]C([O-])(F)SC1=O  42 ± 3  44 ± 3
C=C=CC(=S)C(=O)N=C>>C=C1C=C([S-])C(=O)[N+]1=C  -47 ± 3  89 ± 3
CN=C=C(F)CCN>>C[N-]C1=C(F)CC[NH2+]1  71 ± 2  100 ± 2
C=CB(C)C(=C)N>>C=C1[NH2+]CC=[B-]1C  95 ± 2  155 ± 2
C/C(Cl)=C(/N)C(Cl)=C=N>>CC1(Cl)N[C]C(Cl)=C1N  12 ± 3  204 ± 3
C=C=NC=C(C)C>>CC1(C)[CH-][N+]#CC1  184 ± 9  254 ± 2